Calculated reactions (electronic energies, gas phase; relative to separate molecules; closed-shell steps only; from a machine-learned potential)

COO/C=C/CCl

| product | barrier (kcal/mol) |
|---|---|
| C=O.O=CCCCl | 16.6 ± 0.5 |

C#COCBO.C/C(C=S)=N\S

| product | barrier (kcal/mol) |
|---|---|
| C=C(OCBO)C(C)(C=S)N=S | 28.8 ± 0.8 |
| CC(C=S)(/C=C/OCBO)N=S | 37.3 ± 0.9 |
| C=C(OCBO)N(S)C(C)=C=S | 49.4 ± 0.9 |
| C#COCB(O)S/C=C(\C)NS | 54.5 ± 0.8 |

CC(C)(C)CC(=O)CF

| product | barrier (kcal/mol) |
|---|---|
| C=C(C)C.C=C(O)CF | 59.2 ± 0.6 |
| CC(C)(C)C/C(O)=C\F | 68.3 ± 0.6 |
| CC(C)(C)/C=C(\O)CF | 72.8 ± 0.6 |
| CC(C)(C)C1CC1=O.F | 81.6 ± 0.7 |
| CC(C)(C)[C@@H]1O[C@@H]1CF | 82.8 ± 2.1 |
| CC(C)(C)C[C@@H]1O[C@@H]1F | 84.7 ± 2.1 |
| CC(C)(C)[C@@H]1O[C@H]1CF | 85.9 ± 2.1 |
| CC(C)(C)C=C=O.CF | 88.3 ± 0.6 |
| CC(C)(C)C.O=C=CF | 89.2 ± 0.6 |

FC(F)/C=C\Cc1ccco1

| product | barrier (kcal/mol) |
|---|---|
| FC(F)[C@H]1[C@@H]2C=C[C@@]3(C[C@@H]13)O2 | 50.8 ± 0.8 |
| FC(F)=C[C@@H]1C[C@]12CC=CO2 | 60.2 ± 0.8 |
| F.F/C=C/C=C/c1ccco1 | 61.9 ± 0.8 |
| FC(F)/C=C\C=C1\C=CCO1 | 86.3 ± 0.8 |
| C=C1C=CC(/C=C\C(F)F)O1 | 88.4 ± 2.2 |

CC(=O)c1ccc(F)cc1

| product | barrier (kcal/mol) |
|---|---|
| C=C(O)c1ccc(F)cc1 | 67.0 ± 0.7 |
| C=C=O.Fc1ccccc1 | 86.7 ± 0.8 |

C=C(F)CC(=C)/N=C(\F)NC

| product | barrier (kcal/mol) |
|---|---|
| C=C(F)CC(=C)N=C=NC.F | 43.0 ± 0.8 |
| C=C=NC(F)(CC(=C)F)NC | 44.7 ± 0.8 |
| CN/C(F)=N/C1(C)C=C(F)C1 | 77.5 ± 0.8 |

C=CC1(C)C=NCC1

| product | barrier (kcal/mol) |
|---|---|
| C[C@@H]1[C@@H]2N=CC[C@]12C | 44.5 ± 0.6 |
| C.C=CC1=CN=CC1 | 72.1 ± 2.1 |
| C[C@@]12CCN3C[C@@H]1[C@H]32 | 76.0 ± 0.6 |

O=CC[N+](=O)[O-].P

| product | barrier (kcal/mol) |
|---|---|
| O=CCN1O[PH3]O1 | 30.5 ± 0.5 |
| O=CCN(O)OP | 38.5 ± 2.1 |
| O=CCN=O.O=[PH3] | 52.2 ± 0.5 |